Calculated reactions (electronic energies, gas phase; relative to separate molecules; closed-shell steps only; from a machine-learned potential)

product, barrier (kJ/mol)

# NC#CN(CN)OO
NCN=C=C=[NH2+].[O-]O	99 ± 9
C=N.NC=C=NOO	161 ± 2

* * *

# C=C(N)C(S)Cl.O=C=CC(O)F
N=C(C/C(O)=C\[C@@H](O)F)[C@H](S)Cl	42 ± 4
C[C@@](N)(O[C@@H](F)C=C=O)[C@H](S)Cl	122 ± 4

* * *

# C=C1OCOCC1Cl
C=C1C=COCO1.Cl	234 ± 3
O=C1CCOCC1Cl	279 ± 2
C=C(Cl)C(=C)OCO	328 ± 2
C=C=C(Cl)COCO	357 ± 2
C=C(OC=O)C(C)Cl	373 ± 9

* * *

# CNC(=C(C)C)C(C)C
C.C=C(C)C(=N)C(C)C	294 ± 9

* * *

# CC(O)N(C)C=C=O
C/C(O)=[N+](C)\C=C\[O-]	124 ± 2
CC=O.CNC=C=O	175 ± 2
C/N=C\C=O.CC=O	201 ± 2
CC1OC(=O)CN1C	218 ± 2
C/N=C\C=O.C=CO	240 ± 3

* * *

# C=C(N)C(=C=O)C(O)(O)SC
C=C(N)C(=C=O)C(=O)O.CS	155 ± 3
C=C(N)C(=C=O)C(=O)SC.O	176 ± 3
CSC(O)(O)C(=C=O)C(C)=N	250 ± 3
C/C(N)=C1/C(=O)CSC1(O)O	266 ± 9
C=C(N)[C@@H]1C(=O)O[C@@]1(O)SC	289 ± 3
C=C1NC(=O)C1C(O)(O)SC	325 ± 3